Calculated reactions, lowest barriers found (gas phase, no zero-point energy; products apart; closed-shell steps only)

COC(C)(C)/C(N)=C\N(C)N
1. CC(C)=C(N)[CH-][N+](C)=N.CO; barrier 38.3 ± 0.8 kcal/mol; ΔE 25.2 ± 0.8 kcal/mol
2. COC(C)(C)C(=N)CN(C)N; barrier 59.5 ± 0.8 kcal/mol; ΔE -4.0 ± 0.8 kcal/mol
3. COC(C)(C)/C([NH3+])=[C-]\N(C)N; barrier 65.7 ± 0.8 kcal/mol; ΔE 61.9 ± 0.8 kcal/mol
4. CN(N)C=C=N.COC(C)C; barrier 112.9 ± 0.8 kcal/mol; ΔE 31.9 ± 0.8 kcal/mol
C[C@@H](C1=CCCN=C1)[C@@H]1CN1
1. [CH2-]/[NH+]=C/C(C)C1=CCCN=C1; barrier 47.1 ± 0.8 kcal/mol; ΔE 22.6 ± 0.8 kcal/mol
CC(CN)NN=C=N
1. CC(=N)CN.N#CN; barrier 39.1 ± 0.6 kcal/mol; ΔE -20.6 ± 0.6 kcal/mol
2. CC(CN)/N=N/C=N; barrier 59.0 ± 0.6 kcal/mol; ΔE -1.7 ± 0.6 kcal/mol
3. C/N=C/CN.N=C=N; barrier 71.8 ± 0.6 kcal/mol; ΔE -7.5 ± 0.6 kcal/mol
4. C.N=C=N/N=C\CN; barrier 98.4 ± 0.6 kcal/mol; ΔE 11.9 ± 0.6 kcal/mol
OC(F)C1=CCC=CC1
1. F.O=CC1=CCC=CC1; barrier 39.6 ± 0.6 kcal/mol; ΔE 5.6 ± 0.6 kcal/mol
2. F[C@@H]1O[C@@]12CC=CCC2; barrier 66.3 ± 0.6 kcal/mol; ΔE 14.0 ± 0.6 kcal/mol
3. F[C@@H]1O[C@H]2CCC=C1C2; barrier 85.5 ± 0.6 kcal/mol; ΔE 26.0 ± 0.7 kcal/mol
4. F/C=C1/C=CC=CC1.O; barrier 88.5 ± 0.7 kcal/mol; ΔE 16.5 ± 0.6 kcal/mol
N=C=C(CO)OCl
1. N=C(Cl)C(=O)CO; barrier 5.4 ± 2.1 kcal/mol; ΔE -71.6 ± 0.5 kcal/mol
N=C1[C@@H]2C=CO[C@H]1CC2
1. N=C1C=CCC1CC=O; barrier 58.3 ± 0.6 kcal/mol; ΔE -7.5 ± 0.6 kcal/mol
2. NC1=C2C=COC1CC2; barrier 79.6 ± 0.7 kcal/mol; ΔE 46.1 ± 0.6 kcal/mol
3. N#CC1C=COCCC1; barrier 93.5 ± 0.7 kcal/mol; ΔE -1.3 ± 0.6 kcal/mol